[R]C1CCCC1=O: calculated barriers against R (gas phase, no zero-point energy; closed-shell steps only; lowest routes found; from a machine-learned potential)

R = isopropyl: CC(C)C1CCCC1=O → CC(C)CCCC=C=O

| R | barrier (kJ/mol) | reaction energy (kJ/mol) |
|---|---|---|
| carboxy | 371 ± 2 | 91 ± 2 |
| trifluoromethyl | 372 ± 3 | 79 ± 3 |
| difluoromethyl | 366 ± 3 | 92 ± 3 |
| H | 366 ± 1 | 91 ± 1 |
| cyano | 367 ± 2 | 81 ± 2 |
| isopropyl | 357 ± 2 | 99 ± 2 |
| phenoxy | 362 ± 2 | 84 ± 2 |
| acetamido | 373 ± 3 | 96 ± 3 |
| trimethylsilyl | 354 ± 3 | 106 ± 3 |
| bromo | 372 ± 2 | 85 ± 2 |
| dimethylamino | 373 ± 3 | 87 ± 3 |
| silyl | 365 ± 2 | 98 ± 2 |
| amino | 356 ± 2 | 102 ± 2 |
| 2-oxopropyl | 352 ± 2 | 103 ± 2 |
| chloro | 369 ± 2 | 84 ± 2 |
| fluoromethyl | 362 ± 2 | 96 ± 2 |
| aminomethyl | 367 ± 2 | 103 ± 2 |
| chloromethyl | 363 ± 2 | 96 ± 2 |
| methylthio | 373 ± 2 | 101 ± 2 |
| methyl | 361 ± 1 | 99 ± 1 |
| methoxycarbonyl | 362 ± 2 | 89 ± 2 |
| oxiranyl | 351 ± 2 | 95 ± 2 |
| trifluoromethoxy | 378 ± 3 | 79 ± 3 |